Reactions found by calculation (electronic energies, gas phase; reactants and products apart; from a machine-learned potential, ±0.5 kcal/mol)

reactant: C1SS[C:4](=[CH2:3])S1.CS/[C:2](C)=C\[CH3:1]
product: CS[C@@:2](C)(C=[CH2:1])[C@@:4]1([CH3:3])SCSS1
bonds: broken C1–H5; formed C2–C4, H5–C3
barrier: 38.7 kcal/mol
reaction energy: -18.0 kcal/mol

reactant: N[C@H:1]1C=N[C@H:2]1CS
product: N/[CH:1]=C/N=[CH:2]\CS
bonds: broken C1–C2
barrier: 28.1 kcal/mol
reaction energy: -8.6 kcal/mol

reactant: N[C@H:1]1C=N[C@H:2]1CS
product: N/[CH:1]=C\N=[CH:2]\CS
bonds: broken C1–C2
barrier: 38.5 kcal/mol
reaction energy: -14.3 kcal/mol

reactant: SC[C@H]1[C@@H]([NH2:1])[CH:2]=[N:3]1
product: SC[C@H]1[C@H]2[NH:1][C@H:2]2[NH:3]1
bonds: broken N1–H4; formed N1–C2, N3–H4
barrier: 76.8 kcal/mol
reaction energy: 19.3 kcal/mol

reactant: C1OCN1[C:2](=[NH:1])[Cl:3]
product: C1OCN1[C:2]#[N:1].[ClH:3]
bonds: broken N1–H4, C2–Cl3; formed Cl3–H4
barrier: 36.1 kcal/mol
reaction energy: 15.9 kcal/mol

reactant: N=C(Cl)[N:1]1[CH2:2][O:3][CH2:4]1
product: N=C(Cl)[N:1]=[CH2:2].[O:3]=[CH2:4]
bonds: broken N1–C4, C2–O3
barrier: 48.1 kcal/mol
reaction energy: 9.8 kcal/mol

reactant: Cl[C:2](=[NH:1])[N:3]1COC1
product: C1OC[NH:3]1.Cl[C:2]#[N:1]
bonds: broken N1–H4, C2–N3; formed N3–H4
barrier: 65.3 kcal/mol
reaction energy: 28.0 kcal/mol

reactant: C1OCN1[C:2](=[NH:1])[Cl:3]
product: C1OCN1/[CH:2]=[N:1]\[Cl:3]
bonds: broken N1–H4, C2–Cl3; formed N1–Cl3, C2–H4
barrier: 93.8 kcal/mol
reaction energy: 39.6 kcal/mol